Isomers, calculated energies in kcal/mol (gas phase, no zero-point energy; best shapes found; machine-learned potential, ±0.5 kcal/mol)

isomer,energy
CP(N)/C=C\CO,0.0
CP(N)/C=C/CO,0.3
CP(N)C1CCO1,8.6